[1,3] hydrogen shift: 6 computed examples (electronic energies, gas phase; closed-shell steps only; from a machine-learned potential, ±0.6 kcal/mol)

reaction energy, barrier in kcal/mol
C=C(Cl)N(CS)OCC → C=C(Cl)[NH+](C[S-])OCC: 34, 40
CNC(O)=C=C=S → C/N=C(\O)C=C=S: -1, 49
CNC1SC(C)(C)C=CC1=S → CNC1=C(S)C=CC(C)(C)S1: -6, 62
C/C=C1\C(=O)CCCC1F → C/C=C1\C(O)=CCCC1F: 9, 68
CC/N=C(\F)C(O)O → CCNC(F)=C(O)O: 12, 77
CCC1(C)OCCC1=O → CCC1(C)OCC=C1O: 12, 78